Calculated barriers (gas phase, electronic energies; closed-shell steps only; machine-learned potential)

Reactions of Clc1ccc(COCC2CO2)cc1
→ [CH2-]/[O+]=C\COCc1ccc(Cl)cc1: barrier 246 ± 9 kJ/mol
→ CC(=O)COCc1ccc(Cl)cc1: barrier 262 ± 9 kJ/mol
→ OC/C=C/OCc1ccc(Cl)cc1: barrier 267 ± 4 kJ/mol
→ OC/C=C\OCc1ccc(Cl)cc1: barrier 273 ± 4 kJ/mol